Lowest calculated barriers found (electronic energies, gas phase; products apart; closed-shell steps only)

From O=C1CN=C1Br
1. C=N[C]Br.[C-]#[O+]; barrier 176 ± 2 kJ/mol, ΔE = 115 ± 2 kJ/mol
2. C=C=O.N#CBr; barrier 189 ± 9 kJ/mol, ΔE = 33 ± 2 kJ/mol
3. BrC1=NC12CO2; barrier 311 ± 2 kJ/mol, ΔE = 190 ± 2 kJ/mol
4. OC1=CN=C1Br; barrier 414 ± 2 kJ/mol, ΔE = 182 ± 2 kJ/mol


From CC1=NCC1C(F)F
1. C=N/C(C)=C/C(F)F; barrier 157 ± 2 kJ/mol, ΔE = 4 ± 2 kJ/mol
2. C=N/C(C)=C\C(F)F; barrier 158 ± 2 kJ/mol, ΔE = 1 ± 2 kJ/mol
3. C=CC(F)F.CC#N; barrier 241 ± 9 kJ/mol, ΔE = -1 ± 2 kJ/mol
4. CC1=NC/C1=C/F.F; barrier 292 ± 2 kJ/mol, ΔE = 93 ± 2 kJ/mol
5. C=C1NCC1C(F)F; barrier 319 ± 2 kJ/mol, ΔE = 23 ± 2 kJ/mol


From CC(=C=S)/C(Br)=C/S
1. CC1=C(Br)C(S)C1=S; barrier 93 ± 2 kJ/mol, ΔE = -15 ± 2 kJ/mol
2. C[C@]12C(=S)[C@@]1(Br)[C@H]2S; barrier 201 ± 2 kJ/mol, ΔE = 87 ± 2 kJ/mol
3. S=C1C/C1=C(/Br)CS; barrier 284 ± 9 kJ/mol, ΔE = 105 ± 2 kJ/mol


From CNC1=COC1(C)CCl
1. CN/C(C=O)=C(\C)CCl; barrier 119 ± 3 kJ/mol, ΔE = -84 ± 3 kJ/mol
2. CN=C=COC(C)CCl; barrier 402 ± 3 kJ/mol, ΔE = 28 ± 3 kJ/mol


From NCC1=CCOCC1
1. C=CC(CN)CC=O; barrier 296 ± 2 kJ/mol, ΔE = 12 ± 2 kJ/mol
2. C=C/C(=C\CO)CN; barrier 312 ± 2 kJ/mol, ΔE = 50 ± 2 kJ/mol
3. C1CC2(CCO1)CN2; barrier 327 ± 2 kJ/mol, ΔE = 38 ± 2 kJ/mol


From C[C@H]1C(=N)[C@H]1/C(O)=C\P
1. C=CC(=N)/C=C(/O)CP; barrier 142 ± 3 kJ/mol, ΔE = -90 ± 3 kJ/mol
2. C=CC(=N)/C=C(\O)CP; barrier 163 ± 3 kJ/mol, ΔE = -127 ± 3 kJ/mol
3. CC(C=N)/C=C(\O)C=P; barrier 191 ± 9 kJ/mol, ΔE = -91 ± 3 kJ/mol
4. C/C=C\C(O)=C/P.[C-]#[NH+]; barrier 239 ± 9 kJ/mol, ΔE = 32 ± 3 kJ/mol
5. CCC(C#N)/C(O)=C\P; barrier 343 ± 3 kJ/mol, ΔE = -136 ± 3 kJ/mol